Reactions found by calculation (gas phase, no zero-point energy; products apart; machine-learned potential)

reactant: C[C@:1]1([Cl:2])C[C@H]2N[C@H]2[CH2:3]1
product: C[C:1]1=[CH:3][C@@H]2N[C@@H]2C1.[ClH:2]
bonds: broken C1–Cl2, C3–H4; formed Cl2–H4
barrier: 50.4 ± 0.6 kcal/mol
reaction energy: 18.6 ± 0.6 kcal/mol

reactant: C1[C@H]2N[C@H]2C[C@@:2]1([CH3:1])[Cl:3]
product: C1[C@H]2N[C@H]2C[C:2]1=[CH2:1].[ClH:3]
bonds: broken C1–H4, C2–Cl3; formed Cl3–H4
barrier: 59.0 ± 0.6 kcal/mol
reaction energy: 19.7 ± 0.6 kcal/mol

reactant: C[C@]1(Cl)C[C@H]2[NH:1][C@H:2]2[CH2:3]1
product: C[C@]1(Cl)C[C@@H]([NH2:1])[CH:2]=[CH:3]1
bonds: broken N1–C2, C3–H4; formed N1–H4
barrier: 68.7 ± 0.6 kcal/mol
reaction energy: -10.8 ± 0.6 kcal/mol

---

reactant: CB(C)C(C)C(C=[CH2:1])=[CH2:2]
product: CB(C)C(C)C1=C[CH2:1][CH2:2]1
bonds: formed C1–C2
barrier: 45.7 ± 0.6 kcal/mol
reaction energy: 9.1 ± 0.6 kcal/mol

reactant: C=C(C(C)B(C)[CH3:3])[CH:2]=[CH2:1]
product: C=C1[C@H](C)B(C)[CH2:3][C@@H:2]1[CH3:1]
bonds: broken C3–H4; formed C1–H4, C2–C3
barrier: 58.0 ± 2.1 kcal/mol
reaction energy: -10.6 ± 0.6 kcal/mol

---

reactant: C[C:1](N)([Br:2])[S:3][CH2:4]O
product: C[C:1](N)([S:3][Br:2])[CH2:4]O
bonds: broken C1–Br2, S3–C4; formed C1–C4, Br2–S3
barrier: 41.1 ± 0.5 kcal/mol
reaction energy: 0.3 ± 0.5 kcal/mol

reactant: CC(N)(Br)[S:1][CH2:2][OH:3]
product: CC(N)(Br)[SH:1].[CH2:2]=[O:3]
bonds: broken S1–C2, O3–H4; formed S1–H4
barrier: 57.5 ± 0.5 kcal/mol
reaction energy: 20.5 ± 0.5 kcal/mol

---

reactant: O[C@@:1]12C[C@@H:2](C=C[NH:3]1)[O:4]2
product: O[C:1](C/[CH:2]=C\C=[NH:3])=[O:4]
bonds: broken C1–N3, C2–O4
barrier: 20.4 ± 0.6 kcal/mol
reaction energy: -22.0 ± 0.6 kcal/mol

reactant: C1=C[C@@H]2C[C@:2]([OH:1])(N1)[O:3]2
product: C1=CC([OH:3])C[C:2](=[O:1])N1
bonds: broken O1–H4, C2–O3; formed O3–H4
barrier: 29.7 ± 0.6 kcal/mol
reaction energy: -32.3 ± 0.6 kcal/mol

reactant: O[C@@:1]12C[C@@H](C=C[NH:2]1)[O:3]2
product: O[C:1]1=[N:2]C=CC([OH:3])C1
bonds: broken C1–O3, N2–H4; formed O3–H4
barrier: 50.7 ± 0.6 kcal/mol
reaction energy: -21.5 ± 0.6 kcal/mol